Calculated reactions and barriers (gas phase, electronic energies; products apart)

reactant: CN/[N:1]=C(/Br)CC[SH:2]
product: CN/[NH+:1]=C(/Br)CC[S-:2]
bonds: broken S2–H3; formed N1–H3
barrier: 46 ± 1 kcal/mol
reaction energy: 33 ± 1 kcal/mol

reactant: C[NH:1]/N=C(/Br)[CH2:2][CH2:3]S
product: C/[N:1]=N/C(Br)=[CH2:2].S[CH3:3]
bonds: broken N1–H4, C2–C3; formed C3–H4
barrier: 68 ± 2 kcal/mol
reaction energy: 29 ± 1 kcal/mol

reactant: CN/N=C(/Br)[CH2:1][CH2:2][SH:3]
product: CN/N=C(/Br)[CH:1]=[CH2:2].[SH2:3]
bonds: broken C1–H4, C2–S3; formed S3–H4
barrier: 76 ± 1 kcal/mol
reaction energy: 21 ± 1 kcal/mol

---

reactant: C=C[C:1]1([S:2]OC)CC[O:3]1
product: C=C[C-:1]1CC[O:3][S+:2]1OC
bonds: broken C1–O3; formed S2–O3
barrier: 40 ± 1 kcal/mol
reaction energy: 13 ± 1 kcal/mol

reactant: C=C[C:1]1(SOC)[CH2:2][CH2:3][O:4]1
product: C=C[C:1](SOC)=[CH2:2].[CH2:3]=[O:4]
bonds: broken C1–O4, C2–C3
barrier: 48 ± 2 kcal/mol
reaction energy: 10 ± 1 kcal/mol

reactant: C=C[C:1]1(SOC)[CH2:2][CH2:3][O:4]1
product: C=C[C:1](SOC)=[O:4].[CH2:2]=[CH2:3]
bonds: broken C1–C2, C3–O4
barrier: 56 ± 1 kcal/mol
reaction energy: -1 ± 1 kcal/mol

---

reactant: CN/C(C(OC)=[O:1])=C(\N)[CH3:2]
product: CN/C(C(N)=[CH2:2])=C(\OC)[OH:1]
bonds: broken C2–H3; formed O1–H3
barrier: 38 ± 1 kcal/mol
reaction energy: 31 ± 1 kcal/mol

reactant: COC(=O)/C(=C(\C)[NH2:3])[NH:2][CH3:1]
product: COC(=O)C(C(C)=[NH:3])=[NH:2].[CH4:1]
bonds: broken C1–N2, N3–H4; formed C1–H4
barrier: 69 ± 2 kcal/mol
reaction energy: 16 ± 1 kcal/mol